Substituent effects on [R]C1=CC(=O)C=CC1=O with ozone ([3+2] cycloaddition), computed (gas phase, no zero-point energy; relative to separate molecules; lowest routes found)

R = amino: NC1=CC(=O)C=CC1=O.O=[O+][O-] → N[C@@]12OOO[C@@H]1C(=O)C=CC2=O

| R | barrier (kcal/mol) | reaction energy (kcal/mol) |
|---|---|---|
| H | 6.0 ± 0.5 | -42.0 ± 0.5 |
| chloro | 6.6 ± 0.8 | -42.0 ± 0.9 |
| trifluoromethyl | 7.6 ± 1.1 | -40.9 ± 1.1 |
| allyl | 4.4 ± 0.6 | -43.7 ± 0.6 |
| 4-pyridyl | 5.6 ± 1.2 | -41.4 ± 1.2 |
| amino | 2.0 ± 0.9 | -39.4 ± 0.9 |
| hydroxy | 4.8 ± 0.5 | -41.7 ± 0.5 |
| hydroxymethyl | 5.9 ± 0.5 | -43.2 ± 0.6 |
| trifluoromethoxy | 6.8 ± 1.1 | -43.4 ± 1.2 |